Lowest calculated barriers found (gas phase, no zero-point energy; relative to the pair in contact; products in contact; closed-shell steps only)

**C#Cc1ccc(OC)cc1.[Cl-]**

| product | barrier (kcal/mol) | reaction energy (kcal/mol) |
|---|---|---|
| COc1ccc(/[C-]=C/Cl)cc1 | 33.6 ± 0.8 | +32.0 ± 0.8 |
| COc1ccc(Cl)cc1.[C-]#C | 86.4 ± 0.8 | +53.5 ± 0.8 |

---

**C#Cc1ccc(C(F)(F)F)cc1.[Cl-]**

| product | barrier (kcal/mol) | reaction energy (kcal/mol) |
|---|---|---|
| FC(F)(F)c1ccc(/[C-]=C/Cl)cc1 | 24.6 ± 0.9 | +23.6 ± 0.9 |
| C#Cc1ccc(Cl)cc1.F[C-](F)F | 75.5 ± 0.9 | +62.9 ± 0.9 |

---

**C#COc1ccccc1.[CH2-]C#N**

| product | barrier (kcal/mol) | reaction energy (kcal/mol) |
|---|---|---|
| [CH-]=C(CC#N)Oc1ccccc1 | 7.4 ± 0.8 | -25.6 ± 0.8 |
| N#CC/C=[C-]\Oc1ccccc1 | 10.3 ± 0.8 | -35.6 ± 0.8 |
| C#COc1c[c-]ccc1.CC#N | 18.6 ± 0.9 | +15.0 ± 0.8 |

---

**C#Cc1ccc(C(F)(F)F)cc1.CC#[O+]**

| product | barrier (kcal/mol) | reaction energy (kcal/mol) |
|---|---|---|
| C#CC1=C[C@@H]2C(C(F)(F)F)=C[C@H]1[O+]=C2C | 20.6 ± 1.1 | +14.3 ± 1.1 |
| C#C[C@]12C=C[C@](C(F)(F)F)(C=C1)C(C)=[O+]2 | 21.8 ± 1.1 | +20.9 ± 1.1 |

---

**C#Cc1ccncc1.[Cl-]**

| product | barrier (kcal/mol) | reaction energy (kcal/mol) |
|---|---|---|
| [CH-]=C1C=CN=CC=C1Cl | 89.0 ± 0.7 | +69.6 ± 0.7 |
| C#CC1=CC(=N)C=C1.[Cl-] | 108.3 ± 0.6 | +19.7 ± 0.6 |

---

**CO.O=S([O-])(Cl)=CC(F)(F)F**

| product | barrier (kcal/mol) | reaction energy (kcal/mol) |
|---|---|---|
| COCC(F)(F)F.O=S([O-])Cl | 41.7 ± 0.8 | -27.0 ± 0.8 |

---

**C#C[Si](C)(C)C.C[S-]**

| product | barrier (kcal/mol) | reaction energy (kcal/mol) |
|---|---|---|
| CS/C=[C-]/[Si](C)(C)C | 12.6 ± 0.6 | +8.6 ± 0.6 |
| [CH-]=C(SC)[Si](C)(C)C | 16.8 ± 0.6 | +16.1 ± 0.6 |

---

**C#C[SiH3].CC#[O+]**

| product | barrier (kcal/mol) | reaction energy (kcal/mol) |
|---|---|---|
| C#C[SiH2]/[O+]=C/C | 5.8 ± 0.4 | -47.8 ± 0.4 |
| CC12OC1[C+]2[SiH3] | 19.5 ± 0.5 | +1.8 ± 0.5 |

---

**C#COC(C)=O.[Br-]**

| product | barrier (kcal/mol) | reaction energy (kcal/mol) |
|---|---|---|
| C#C[O-].CC(=O)Br | 17.5 ± 0.7 | +14.3 ± 0.6 |
| C#CBr.CC(=O)[O-] | 44.6 ± 0.5 | +15.3 ± 0.5 |
| C[C-]=O.O=C=CBr | 54.1 ± 2.1 | +48.2 ± 2.1 |

---

**C#COc1ccccc1.O=[N+]=O**

| product | barrier (kcal/mol) | reaction energy (kcal/mol) |
|---|---|---|
| C#CO[C@]12C=C[C@H](C=C1)O[N+]2=O | 15.8 ± 0.9 | +9.1 ± 0.9 |

---

**C#C[Si](C)(C)C.C=[O+]C**

| product | barrier (kcal/mol) | reaction energy (kcal/mol) |
|---|---|---|
| C=C(/C=[O+]\C)[Si](C)(C)C | 17.1 ± 0.6 | -35.1 ± 0.6 |

---

**C#CC(N)=O.[Cl-]**

| product | barrier (kcal/mol) | reaction energy (kcal/mol) |
|---|---|---|
| NC([O-])=C=CCl | 24.0 ± 0.4 | +22.5 ± 0.5 |
| C#C.N=C=O.[Cl-] | 57.7 ± 0.4 | -0.8 ± 0.4 |